Computed reactant, transition state and product (gas phase, no zero-point energy; machine-learned potential, ±0.013 eV)

C/C=C(/C)C(C)O → C=C/C(C)=C/C.O (loss of water)

Reactant (Å):
C -0.264 -1.235 2.093
C 0.001 -1.421 0.632
C 0.290 -0.483 -0.275
C 0.516 -0.846 -1.715
C 0.379 0.991 0.057
C -0.932 1.705 -0.238
O 1.463 1.622 -0.621
H -0.186 -0.199 2.415
H 0.435 -1.825 2.687
H -1.267 -1.584 2.346
H -0.061 -2.448 0.282
H 0.310 -1.901 -1.882
H -0.133 -0.271 -2.380
H 1.546 -0.646 -2.012
H 0.623 1.113 1.109
H -1.201 1.593 -1.289
H -0.840 2.766 -0.014
H -1.739 1.283 0.359
H 1.230 1.702 -1.548

Transition state (Å), 2.79 eV above it:
C 0.681 -1.091 1.950
C 0.212 -1.496 0.679
C -0.358 -0.619 -0.234
C -0.494 -0.973 -1.690
C -0.453 0.716 0.213
C -0.739 1.839 -0.723
O 1.304 1.171 0.843
H 1.299 0.088 1.425
H 1.201 -1.830 2.542
H 0.046 -0.434 2.544
H 0.517 -2.470 0.307
H -0.390 -2.050 -1.819
H -1.464 -0.687 -2.097
H 0.269 -0.495 -2.311
H -0.796 0.879 1.226
H -0.152 1.758 -1.636
H -0.540 2.795 -0.250
H -1.794 1.800 -1.006
H 1.821 1.014 0.045

Product (Å), at 0.37 eV:
C 0.478 -1.036 2.126
C 0.213 -1.386 0.862
C -0.288 -0.485 -0.194
C 0.239 -0.784 -1.569
C -1.158 0.493 0.105
C -1.750 1.504 -0.825
O 2.701 0.925 0.422
H 2.300 0.179 0.877
H 0.830 -1.761 2.843
H 0.346 -0.017 2.469
H 0.409 -2.409 0.558
H -0.030 -1.803 -1.855
H -0.153 -0.112 -2.327
H 1.327 -0.721 -1.582
H -1.495 0.553 1.134
H -1.375 1.419 -1.841
H -1.538 2.515 -0.474
H -2.836 1.404 -0.855
H 1.946 1.438 0.131

Bond lengths, start to saddle to product (Å; atoms in order): C1–H8 1.09, 1.43, 2.52; C5–O7 1.43, 1.92, 3.90; O7–H8 3.91, 1.23, 0.96